Lowest calculated barriers found (gas phase, no zero-point energy; products apart; ±0.03 eV)

**O=C1C(O)CCN1CF**

| product | barrier (eV) | reaction energy (eV) |
|---|---|---|
| O[C@]12O[C@H]1CCN2CF | 2.16 | +1.47 |
| O=CCCN([C]O)CF | 2.73 | +2.30 |
| O.O=C1C=CCN1CF | 3.16 | +0.45 |
| OC1=C(O)N(CF)CC1 | 3.75 | +1.21 |
| O=CC(O)C/C=N/CF | 4.14 | +1.33 |
| CCN(CF)C(=O)C=O | 4.21 | +0.70 |
| O=C1C(O)[CH-]C[NH+]1CF | 4.22 | +3.46 |